Calculated reactions, lowest barriers found (gas phase, electronic energies; reactants and products apart; closed-shell steps only; from a machine-learned potential)

C=C(N)N(C)[C@@H](C)[C@@H](C)CCl
* C/N=C(\C)N.C=CC(C)CCl, energy change 0.42 ± 0.03 eV; barrier 2.24 ± 0.03 eV


OCC1CS1
* OC/C=C\S, energy change 0.22 ± 0.02 eV; barrier 2.49 ± 0.09 eV
* C=C(S)CO, energy change 0.13 ± 0.02 eV; barrier 2.61 ± 0.09 eV
* O/C=C/CS, energy change 0.07 ± 0.02 eV; barrier 2.73 ± 0.02 eV
* OC1CCS1, energy change -0.04 ± 0.02 eV; barrier 2.94 ± 0.02 eV
* C1CS1.C=O, energy change 0.99 ± 0.02 eV; barrier 3.90 ± 0.02 eV


CN/C(N)=C(\N)F
* C[NH2+]/C([NH-])=C(\N)F, energy change 1.64 ± 0.02 eV; barrier 2.26 ± 0.02 eV
* C.N=C(N)C(=N)F, energy change -0.26 ± 0.02 eV; barrier 2.78 ± 0.09 eV
* C/N=C(\N)C(=N)F.[H][H], energy change 0.63 ± 0.02 eV; barrier 2.87 ± 0.02 eV


C=C=C(C(=C)O)C(C)C
* C=CC1(C(C)C)CC1=O, energy change 0.21 ± 0.02 eV; barrier 2.15 ± 0.02 eV
* C=C=C(C(C)=O)C(C)C, energy change -0.55 ± 0.02 eV; barrier 2.43 ± 0.02 eV
* C=C(O)C#CC.C=CC, energy change 1.14 ± 0.02 eV; barrier 2.73 ± 0.02 eV
* C=C1/C(=C(/C)O)C1(C)C, energy change 0.46 ± 0.02 eV; barrier 2.97 ± 0.02 eV
* CC(C)C1=C(O)CC=C1, energy change -1.17 ± 0.02 eV; barrier 3.07 ± 0.02 eV
* C=C=CC(C)C.C=C=O, energy change 0.88 ± 0.02 eV; barrier 3.31 ± 0.02 eV


C#N.CC(=O)CC1CS1
* C/C(=C\C1CS1)OC=N, energy change 0.15 ± 0.03 eV; barrier 1.68 ± 0.03 eV
* C=C(CC1CS1)OC=N, energy change 0.20 ± 0.03 eV; barrier 1.74 ± 0.03 eV


O[C@@]12C[C@@]1(Br)P2
* C=C(O)C(=P)Br, energy change -1.05 ± 0.02 eV; barrier 1.49 ± 0.09 eV
* C=C(Br)C(O)=P, energy change -1.12 ± 0.02 eV; barrier 1.70 ± 0.02 eV
* OC1(Br)CC1=P, energy change -0.17 ± 0.02 eV; barrier 1.72 ± 0.09 eV


C1=CCC=C1.CP(C)C1CS1
* CP(C)[C@@H]1C[C@@H]2C=C[C@@H](C2)S1, energy change -1.31 ± 0.03 eV; barrier 2.13 ± 0.03 eV
* CP(C)[C@@H]1S[C@H]1[C@H]1C=CCC1, energy change -0.98 ± 0.03 eV; barrier 2.26 ± 0.03 eV
* CP(C[C@@H]1C=CCC1)[C@H]1CS1, energy change -0.75 ± 0.03 eV; barrier 2.37 ± 0.09 eV
* CP(C)[C@@H]1S[C@@H]1[C@H]1C=CCC1, energy change -0.94 ± 0.03 eV; barrier 2.39 ± 0.03 eV


FCC1CS1
* C=[S+][CH-]CF, energy change 1.57 ± 0.02 eV; barrier 2.38 ± 0.02 eV
* FC/C=C\S, energy change 0.17 ± 0.02 eV; barrier 2.45 ± 0.09 eV
* FC/C=C/S, energy change 0.16 ± 0.02 eV; barrier 2.55 ± 0.09 eV
* C=C(S)CF, energy change 0.13 ± 0.02 eV; barrier 2.60 ± 0.09 eV
* F/C=C/CS, energy change 0.17 ± 0.02 eV; barrier 2.78 ± 0.02 eV
* C=C1CS1.F, energy change 0.86 ± 0.02 eV; barrier 3.23 ± 0.02 eV